Calculated reactions (gas phase, electronic energies; relative to separate molecules; closed-shell steps only; from a machine-learned potential, ±0.6 kcal/mol)

product, barrier (kcal/mol)

**BO.CN(C)CC(=O)F**
CN(C)CC(=O)[OH+][BH2-]F	19
CN(C)CC(F)OBO	20
CN(C)CC1(F)O[BH2-][OH+]1	22
BOC(O)(F)CN(C)C	43
CN(CBO)CC(=O)F.[H][H]	46

**NO.O=C(F)CC(F)F**
F.O=C(CC(F)F)NO	25
F.NOC(=O)CC(F)F	32
ONC(O)(F)CC(F)F	33
CC(F)F.O=C(F)[NH2+][O-]	61

**NO.O=C(F)CC(F)(F)F**
F.O=C(CC(F)(F)F)NO	20
ONC(O)(F)CC(F)(F)F	28
F.NOC(=O)CC(F)(F)F	36
NOC(O)(F)CC(F)(F)F	37

**C#CCCC(=O)F.NO**
C=C(CCC(=O)F)ON	49
NO/C=C/CCC(=O)F	51

**NO.O=CCC(=O)F**
O=C(F)CC(O)NO	27
F.NOC(=O)CC=O	33

**NO.O=C(F)CCCl**
F.O=C(CCCl)[NH2+][O-]	16
F.O=C(CCCl)NO	16
ONC(O)(F)CCCl	33
F.NOC(=O)CCCl	33
CCCl.NOC(=O)F	80

**NO.O=C(F)CCl**
F.O=C(CCl)NO	17
ONC(O)(F)CCl	27
F.NOC(=O)CCl	29
NOC(O)(F)CCl	32
Cl.NOCC(=O)F	62

**CC(=O)CCC(=O)F.NO**
CC(O)(CCC(=O)F)NO	34
CCC(C)=O.O=C(F)[NH2+][O-]	63